Substituent effects on [R]CC(=O)OOC (loss of formaldehyde), calculated (gas phase, electronic energies; lowest routes found; machine-learned potential, ±0.5 kcal/mol)

R = 4-pyridyl: COOC(=O)Cc1ccncc1 → C=O.O=C(O)Cc1ccncc1

barrier, kcal/mol
COOC(=O)COC(F)(F)F → C=O.O=C(O)COC(F)(F)F: 35
COOC(=O)CC#N → C=O.N#CCC(=O)O: 36
COOC(=O)Cc1ccncc1 → C=O.O=C(O)Cc1ccncc1: 36
COOC(=O)Cc1ccc(N)cc1 → C=O.Nc1ccc(CC(=O)O)cc1: 36
COOC(=O)Cc1ccc(C#N)cc1 → C=O.N#Cc1ccc(CC(=O)O)cc1: 36
COOC(=O)CC(F)F → C=O.O=C(O)CC(F)F: 36
CC#CCC(=O)OOC → C=O.CC#CCC(=O)O: 36
COOC(=O)CF → C=O.O=C(O)CF: 36
COOC(=O)Cc1ccc(C)cc1 → C=O.Cc1ccc(CC(=O)O)cc1: 37
COOC(=O)CC1CC1 → C=O.O=C(O)CC1CC1: 37
COOC(=O)Cc1ccc(Cl)cc1 → C=O.O=C(O)Cc1ccc(Cl)cc1: 37
COOC(=O)CCC(=O)O → C=O.O=C(O)CCC(=O)O: 37
C=C(C)CC(=O)OOC → C=C(C)CC(=O)O.C=O: 37
COOC(=O)CC(=O)OC → C=O.COC(=O)CC(=O)O: 37
C#CCCC(=O)OOC → C#CCCC(=O)O.C=O: 37
COOC(=O)CN(C)C → C=O.CN(C)CC(=O)O: 37
COOC(=O)COc1ccccc1 → C=O.O=C(O)COc1ccccc1: 37
COOC(=O)Cc1ccc(F)cc1 → C=O.O=C(O)Cc1ccc(F)cc1: 37
COOC(=O)CCCl → C=O.O=C(O)CCCl: 37
COOC(=O)CC(C)=O → C=O.CC(=O)CC(=O)O: 37
COOC(=O)CC(C)(C)C → C=O.CC(C)(C)CC(=O)O: 37
COOC(=O)CC(C)C → C=O.CC(C)CC(=O)O: 37
COOC(=O)C[Si](C)(C)C → C=O.C[Si](C)(C)CC(=O)O: 37
COOC(=O)CCN → C=O.NCCC(=O)O: 37
COOC(=O)CC=O → C=O.O=CCC(=O)O: 37
COOC(=O)CS(C)=O → C=O.CS(=O)CC(=O)O: 38
CCCC(=O)OOC → C=O.CCCC(=O)O: 38
COOC(=O)CB(O)O → C=O.O=C(O)CB(O)O: 38
COOC(=O)CCCO → C=O.O=C(O)CCCO: 38
COOC(=O)CC1CCC1 → C=O.O=C(O)CC1CCC1: 38
COOC(=O)CC(N)=O → C=O.NC(=O)CC(=O)O: 38
COOC(=O)CCC(C)=O → C=O.CC(=O)CCC(=O)O: 39
COOC(=O)CCO → C=O.O=C(O)CCO: 39